Partners for COCCC(N)=O: lowest calculated barriers found (electronic energies, gas phase; relative to separate molecules; ±0.03 eV)

barrier and reaction energy in eV
hydrogen fluoride → COCCC(N)(O)F   0.94   +0.10
acetic acid → COCCC(=N)OC(C)(O)O   1.04   +0.56
hydroxylamine → COCCC(N)(O)NO   1.68   +0.09
1,3-butadiene → C=CC(C)OC(=N)CCOC   2.08   -0.02
hydrogen cyanide → COCCC(=N)OC=N   2.16   +0.44
phosphine → COCCC(N)(O)P   2.28   +0.29